Calculated reactions, lowest barriers found (gas phase, no zero-point energy; products apart; closed-shell steps only; machine-learned potential)

From CCO/C(C)=C/C#N
1. C=C.CC(=O)CC#N; barrier 51.3 ± 0.6 kcal/mol, ΔE 15.2 ± 0.6 kcal/mol  (loss of ethylene)
2. C=C(C=C=N)OCC; barrier 69.6 ± 0.6 kcal/mol, ΔE 29.7 ± 0.6 kcal/mol  ([1,5] hydrogen shift)
3. CCC(C#N)C(C)=O; barrier 70.2 ± 2.1 kcal/mol, ΔE -12.3 ± 0.6 kcal/mol  ([1,3] shift of a group)
4. C/C=C\C#N.CC=O; barrier 97.8 ± 0.6 kcal/mol, ΔE 13.3 ± 0.6 kcal/mol  (loss of acetaldehyde)
5. C[C@H]1O[C@]1(C)C=C=N; barrier 100.3 ± 0.6 kcal/mol, ΔE 35.1 ± 0.6 kcal/mol
6. CCOC(C)=C=C=N; barrier 105.6 ± 0.6 kcal/mol, ΔE 37.0 ± 0.6 kcal/mol

* * *

From O[C@@H]1CC[C@H](Cc2ccccc2)CC1
1. CCC(CCC=O)Cc1ccccc1; barrier 88.8 ± 0.6 kcal/mol, ΔE 12.8 ± 0.6 kcal/mol

* * *

From B/C(=C\O)C(C)Cl
1. B[C@H](C=O)[C@H](C)Cl; barrier 47.7 ± 0.5 kcal/mol, ΔE 1.5 ± 0.5 kcal/mol
2. B[C@]1(CO)C[C@H]1Cl; barrier 80.6 ± 2.1 kcal/mol, ΔE 20.1 ± 0.5 kcal/mol

* * *

From CCC(N)=C=C(C)C#N
1. CC#CC(=N)CC.[C-]#[NH+]; barrier 49.7 ± 0.6 kcal/mol, ΔE 38.9 ± 0.7 kcal/mol
2. C/C=C([NH3+])/[C-]=C(\C)C#N; barrier 77.8 ± 0.6 kcal/mol, ΔE 54.9 ± 0.6 kcal/mol  ([1,3] hydrogen shift)

* * *

From CCC1(CC)CON1
1. C=O.CCC(=N)CC; barrier 39.6 ± 2.1 kcal/mol, ΔE -30.2 ± 0.6 kcal/mol  (retro-[2+2] cycloaddition)

* * *

From ClC1=NOCCCC1
1. C=CCCC(Cl)N=O; barrier 63.5 ± 0.6 kcal/mol, ΔE 23.3 ± 0.6 kcal/mol
2. N=C(Cl)CCCC=O; barrier 72.1 ± 0.6 kcal/mol, ΔE -37.0 ± 0.6 kcal/mol
3. C1=CCCCON=1.Cl; barrier 73.8 ± 0.6 kcal/mol, ΔE 46.7 ± 0.6 kcal/mol  (loss of hydrogen chloride)
4. CCC/C=C(/Cl)N=O; barrier 78.2 ± 2.1 kcal/mol, ΔE 18.6 ± 0.6 kcal/mol

* * *

From O=C1O[C@H](Br)C2=C[C@@H]12
1. BrC=C1C=C1.O=C=O; barrier 36.5 ± 0.6 kcal/mol, ΔE -15.0 ± 0.6 kcal/mol  (retro-[4+2] cycloaddition)
2. O=C1CC=C=C(Br)O1; barrier 60.2 ± 2.1 kcal/mol, ΔE -7.9 ± 0.6 kcal/mol

* * *

From CC#CCOC1(F)CO1
1. C=C=C(C)OCC(=O)F; barrier 44.4 ± 0.7 kcal/mol, ΔE -30.9 ± 0.6 kcal/mol
2. CC#CCOC(=O)CF; barrier 57.4 ± 0.6 kcal/mol, ΔE -30.9 ± 0.6 kcal/mol
3. C=C=C(C)COC(=O)F; barrier 69.6 ± 2.1 kcal/mol, ΔE -43.4 ± 0.6 kcal/mol